[R]C=CC(=O)OC with cyanide (addition): computed barriers for 6 substituents R (electronic energies, gas phase; relative to the pair in contact; lowest routes found; from a machine-learned potential, ±0.7 kcal/mol)

R = methyl: C/C=C/C(=O)OC.[C-]#N → CO/C([O-])=C\C(C)C#N

R,barrier / kcal/mol,reaction energy / kcal/mol
aminomethyl,10.4,-9.9
methyl,12.0,-6.7
dimethylphosphino,12.3,-9.2
tert-butyl,13.4,-7.2
isopropenyl,13.8,-7.9
methylthio,14.8,-7.7